Computed reactant, transition state and product (electronic energies, gas phase; ±0.03 eV)

N=C1CCC(CO)=C1N → [NH-]C1=C(CO)CCC1=[NH2+] ([1,4] hydrogen shift)

Reactant (Å):
N -2.068 1.883 0.383
C -1.298 0.866 0.420
C -1.379 -0.407 1.233
C -0.206 -1.273 0.738
C 0.505 -0.408 -0.270
C 1.756 -0.857 -0.943
O 2.825 -1.049 -0.020
C -0.108 0.783 -0.433
N 0.228 1.876 -1.204
H -2.850 1.776 1.026
H -1.294 -0.172 2.294
H -2.345 -0.888 1.082
H -0.556 -2.199 0.278
H 0.464 -1.560 1.548
H 2.051 -0.149 -1.724
H 1.612 -1.828 -1.415
H 2.946 -0.223 0.453
H -0.543 2.523 -1.290
H 0.688 1.685 -2.076

Transition state (Å), 1.43 eV above it:
N -1.844 1.934 0.252
C -1.211 0.820 0.380
C -1.357 -0.406 1.204
C -0.175 -1.283 0.729
C 0.540 -0.462 -0.314
C 1.768 -0.959 -0.987
O 2.852 -1.153 -0.074
C -0.061 0.761 -0.519
N 0.022 1.888 -1.226
H -2.664 2.182 0.778
H -1.298 -0.167 2.266
H -2.323 -0.880 1.032
H -0.536 -2.228 0.316
H 0.483 -1.540 1.561
H 2.059 -0.273 -1.787
H 1.602 -1.941 -1.432
H 2.984 -0.321 0.385
H -1.175 2.438 -0.580
H 0.761 1.970 -1.904

Product (Å), at 1.28 eV:
N -1.895 1.922 0.302
C -1.170 0.839 0.333
C -1.339 -0.371 1.168
C -0.171 -1.267 0.718
C 0.548 -0.460 -0.323
C 1.776 -0.965 -0.989
O 2.852 -1.176 -0.068
C -0.038 0.794 -0.562
N 0.142 1.863 -1.317
H -2.705 2.081 0.872
H -1.288 -0.122 2.230
H -2.311 -0.835 0.991
H -0.539 -2.214 0.313
H 0.479 -1.523 1.557
H 2.079 -0.276 -1.782
H 1.603 -1.942 -1.443
H 2.999 -0.344 0.387
H -1.540 2.602 -0.379
H 0.944 1.774 -1.929

Changing bonds at start, saddle and product (Å; atoms numbered as listed): N9-H18 1.01, 1.47, 2.06; N1-H18 2.35, 1.18, 1.03


CO[C@@H](O)CC[C@H](C)N → CC(N)CCC=O.CO (loss of methanol)

Reactant (Å):
C 3.698 0.082 -0.219
O 2.611 -0.824 -0.184
C 1.370 -0.180 -0.290
O 1.177 0.343 -1.588
C 0.322 -1.212 0.085
C -1.126 -0.812 -0.171
C -1.705 0.263 0.741
C -3.200 0.416 0.481
N -0.961 1.513 0.577
H 4.605 -0.509 -0.135
H 3.641 0.781 0.620
H 3.714 0.645 -1.152
H 1.329 0.689 0.364
H 1.209 -0.400 -2.199
H 0.466 -1.470 1.136
H 0.551 -2.114 -0.490
H -1.748 -1.704 -0.066
H -1.238 -0.478 -1.207
H -1.564 -0.057 1.779
H -3.735 -0.513 0.675
H -3.373 0.699 -0.559
H -3.627 1.192 1.118
H -1.446 2.274 1.035
H -0.900 1.748 -0.407

Transition state (Å), 1.93 eV above it:
C 3.746 -0.046 -0.240
O 2.650 -0.868 -0.647
C 1.164 -0.117 -0.503
O 1.052 0.059 -1.806
C 0.256 -1.130 0.149
C -1.220 -0.812 -0.097
C -1.779 0.332 0.737
C -3.271 0.502 0.478
N -1.000 1.545 0.481
H 4.663 -0.497 -0.608
H 3.773 -0.008 0.847
H 3.637 0.960 -0.644
H 1.405 0.752 0.114
H 2.223 -0.555 -1.675
H 0.467 -1.190 1.219
H 0.488 -2.095 -0.301
H -1.811 -1.706 0.110
H -1.350 -0.583 -1.158
H -1.635 0.086 1.794
H -3.824 -0.407 0.718
H -3.445 0.739 -0.573
H -3.679 1.314 1.080
H -1.403 2.330 0.977
H -1.037 1.771 -0.507

Product (Å), at 0.25 eV:
C 3.399 -1.554 -1.540
O 2.048 -1.340 -1.189
C 1.101 1.247 0.863
O 1.614 1.305 -0.238
C 0.438 0.000 1.386
C -0.714 -0.456 0.493
C -1.916 0.469 0.601
C -3.043 0.016 -0.318
N -1.468 1.844 0.362
H 3.638 -1.135 -2.520
H 3.560 -2.628 -1.579
H 4.085 -1.129 -0.803
H 1.152 2.115 1.533
H 1.925 -0.396 -1.026
H 0.088 0.176 2.404
H 1.204 -0.778 1.411
H -1.010 -1.470 0.761
H -0.368 -0.497 -0.543
H -2.273 0.442 1.635
H -3.362 -0.999 -0.076
H -2.712 0.027 -1.357
H -3.908 0.674 -0.227
H -2.230 2.493 0.510
H -1.181 1.948 -0.606

Bond lengths, start to saddle to product (Å; atoms in order): O2-C3 1.40, 1.67, 3.43; O4-H14 0.96, 1.33, 1.90; O2-H14 2.49, 1.16, 0.97


CC(=N)C(=O)C1SC1(N)N → CC(=N)C(=O)C(S)C(=N)N

Reactant (Å):
C -2.955 1.075 -0.585
C -1.468 1.008 -0.700
N -0.820 1.869 -1.382
C -0.790 -0.075 0.113
O -1.295 -0.440 1.154
C 0.514 -0.615 -0.392
S 0.811 -2.404 -0.169
C 1.636 -0.909 0.555
N 2.995 -0.752 0.163
N 1.477 -0.547 1.903
H -3.239 1.192 0.459
H -3.325 1.907 -1.174
H -3.402 0.143 -0.933
H 0.184 1.694 -1.341
H 0.815 -0.258 -1.368
H 3.288 0.208 0.298
H 3.145 -1.040 -0.793
H 2.128 -1.060 2.480
H 0.529 -0.689 2.222

Transition state (Å), 2.46 eV above it:
C -2.882 1.254 -0.303
C -1.424 0.952 -0.397
N -0.580 1.869 -0.674
C -1.014 -0.471 -0.067
O -1.750 -1.173 0.581
C 0.358 -0.915 -0.534
S 0.845 -2.644 -0.241
C 1.421 -0.765 0.462
N 2.847 -0.563 0.114
N 1.470 -0.334 1.720
H -3.239 1.046 0.704
H -3.051 2.296 -0.554
H -3.448 0.610 -0.976
H 0.368 1.496 -0.674
H 0.588 -0.549 -1.531
H 3.019 0.236 -0.485
H 3.271 -1.405 -0.259
H 2.801 -0.315 1.339
H 0.633 -0.323 2.285

Product (Å), at -0.21 eV:
C -2.660 1.341 -0.272
C -1.210 0.994 -0.369
N -0.341 1.892 -0.624
C -0.871 -0.463 -0.125
O -1.728 -1.227 0.251
C 0.561 -0.929 -0.355
S 0.538 -2.745 -0.432
C 1.461 -0.432 0.769
N 2.680 0.041 0.345
N 1.189 -0.488 2.010
H -3.031 1.118 0.727
H -2.788 2.396 -0.490
H -3.244 0.739 -0.966
H 0.602 1.508 -0.636
H 0.904 -0.539 -1.315
H 2.775 0.397 -0.587
H 1.857 -2.839 -0.642
H 3.236 0.490 1.052
H 0.299 -0.952 2.168

Changing bonds at start, saddle and product (Å; atoms numbered as listed): S7-C8 1.86, 2.09, 2.76; N9-H17 1.01, 1.01, 3.15; N10-H18 1.01, 1.38, 2.46; S7-H17 2.78, 2.73, 1.34; N9-H18 2.49, 1.25, 1.01